Calculated start, saddle point and product (electronic energies, gas phase; ±2 kJ/mol)

C=C(C)n1ccnn1 → C=C(C)/N=C/C=[N+]=[N-] (ring opening)

15
reactant, positions in Å
C -1.17 -2.02 -1.10
C -0.20 -1.47 -0.29
N -0.44 -0.14 -0.35
N -1.50 0.12 -1.14
N -1.94 -1.02 -1.60
C 0.25 0.91 0.31
C 1.33 0.46 1.25
C -0.06 2.18 0.08
H -1.35 -3.05 -1.34
H 0.59 -1.90 0.28
H 1.76 1.33 1.74
H 2.12 -0.07 0.72
H 0.93 -0.20 2.02
H -0.84 2.45 -0.61
H 0.48 2.96 0.60

15
transition state, 131 kJ/mol above the reactant
C -1.34 -1.94 -1.11
C -0.26 -1.14 -0.64
N -0.52 0.05 -0.22
N -2.73 -0.18 -0.60
N -2.46 -1.23 -0.99
C 0.48 0.90 0.31
C 1.11 0.44 1.59
C 0.75 2.07 -0.28
H -1.33 -2.93 -1.52
H 0.74 -1.55 -0.67
H 1.81 1.18 1.96
H 1.64 -0.50 1.44
H 0.34 0.26 2.34
H 0.24 2.37 -1.18
H 1.48 2.74 0.15

15
product, +100 kJ/mol relative to the reactant
C -1.56 -1.69 -0.99
C -0.43 -0.93 -0.54
N -0.53 0.27 -0.12
N -3.73 -0.58 -0.88
N -2.74 -1.12 -0.94
C 0.65 0.92 0.32
C 1.32 0.32 1.52
C 1.07 2.04 -0.27
H -1.53 -2.70 -1.37
H 0.53 -1.46 -0.61
H 2.16 0.92 1.84
H 1.67 -0.69 1.31
H 0.60 0.24 2.34
H 0.53 2.45 -1.12
H 1.95 2.55 0.08

Bond lengths, start to saddle to product (Å; atoms in order): N3–N4 1.35, 2.26, 3.40


CC#C/C(N=O)=C(/C)F → C=C(F)/C(C#CC)=N\O ([1,5] hydrogen shift)

15
reactant, positions in Å
C -0.92 -0.04 -3.43
C -0.40 -0.10 -2.07
C 0.03 -0.15 -0.95
C 0.57 -0.21 0.37
N 1.82 -0.93 0.47
O 2.48 -0.68 1.46
C -0.09 0.25 1.45
C 0.26 0.18 2.89
F -1.27 0.82 1.24
H -1.93 0.37 -3.43
H -0.29 0.57 -4.07
H -0.97 -1.04 -3.86
H 0.82 1.07 3.19
H -0.66 0.14 3.46
H 0.89 -0.68 3.10

15
transition state, 85 kJ/mol above the reactant
C -0.82 0.10 -3.44
C -0.34 -0.02 -2.07
C 0.06 -0.13 -0.94
C 0.52 -0.20 0.40
N 1.58 -1.00 0.66
O 2.07 -1.07 1.83
C -0.26 0.22 1.50
C 0.24 0.34 2.80
F -1.58 0.15 1.34
H -1.82 0.53 -3.46
H -0.16 0.73 -4.03
H -0.86 -0.88 -3.92
H 1.05 1.06 2.92
H -0.48 0.32 3.60
H 1.12 -0.59 2.65

15
product, -31 kJ/mol relative to the reactant
C -0.85 0.31 -3.31
C -0.32 0.03 -1.98
C 0.13 -0.21 -0.89
C 0.58 -0.46 0.44
N 1.72 -1.06 0.59
O 2.13 -1.33 1.87
C -0.31 -0.03 1.55
C 0.03 0.70 2.61
F -1.57 -0.45 1.39
H -1.83 0.78 -3.23
H -0.19 0.98 -3.85
H -0.95 -0.61 -3.88
H 1.04 1.06 2.70
H -0.71 0.95 3.35
H 1.44 -1.06 2.49

Changing bonds at start, saddle and product (Å; atoms numbered as listed): C8–H15 1.09, 1.29, 2.26; O6–H15 2.29, 1.34, 0.97